Calculated barriers (gas phase, electronic energies; ±3 kJ/mol)

reaction, barrier (kJ/mol)
C=C(C#N)/C(S)=C\NC>>C/N=C/C(S)=C(\C)C#N,131
C=C(C#N)/C(S)=C\NC>>C=c1[c-][nH+]s/c1=C/NC,265
C=C(C#N)/C(S)=C\NC>>C#N.C=C=C(S)/C=N/C,268
C=C(C#N)/C(S)=C\NC>>CC/C(C#N)=C(/S)C=N,284
C=C(C)[C@]1(C)C[C@H](N)OCO1>>CC(C)=C(C)CC(N)OC=O,195
C=C(C)[C@]1(C)C[C@H](N)OCO1>>C=C(C)C(C)(CC=N)OCO,252
C=C(C)[C@]1(C)C[C@H](N)OCO1>>C=C(C)C(=C)CC(N)OCO,284
C=C(C)[C@]1(C)C[C@H](N)OCO1>>C=C(C)C(C)(CC(N)=O)OC,394
C=C(C)[C@]1(C)C[C@H](N)OCO1>>C.C#C[C@]1(C)C[C@H](N)OCO1,489
C/C=N/C(=S)OCC>>CCOC1=NC(C)S1,99
C/C=N/C(=S)OCC>>C/C=N/C(=O)S.C=C,192
C/C=N/C(=S)OCC>>CC=O.CCN=C=S,222
C/C=N/C(=S)OCC>>C=CNC(=S)OCC,304
C/C=N/C(=S)OCC>>C/C=N/C(C)=S.C=O,425